Calculated reactions, lowest barriers found (electronic energies, gas phase; reactants and products apart; closed-shell steps only; from a machine-learned potential)

CC(C)(C)CS.CN

| product | barrier (kcal/mol) | reaction energy (kcal/mol) |
|---|---|---|
| C.CC(C)(C)C(N)S | 102.1 ± 2.1 | -6.2 ± 0.6 |